Ring closure (ring of 4): 12 computed examples (gas phase, electronic energies; from a machine-learned potential)

(barrier, reaction energy; eV)
CN(C)/C=C(\C=C=O)ON | CN(C)C1C(=O)C=C1ON | 1.19 ± 0.03 | -0.17 ± 0.03
C/C=C(\CC)C(=S)Cl | CCC1=C(Cl)SC1C | 1.26 ± 0.03 | 0.17 ± 0.02
CCCC(=C=O)C=C(C)C | CCCC1=CC(C)(C)C1=O | 1.35 ± 0.02 | -0.08 ± 0.02
CSC1OC=C(N=O)S1 | CS[C@H]1O[C@H]2ON=C2S1 | 1.44 ± 0.03 | 0.78 ± 0.03
C=C1C(=S)C2CC2=C1C | CC1=C2CC2C2=C1CS2 | 1.65 ± 0.03 | 0.46 ± 0.03
O=C=C(Cl)/N=C1/CCO1 | O=C1C(Cl)=NC12CCO2 | 1.73 ± 0.03 | 0.02 ± 0.03
C=C(N)C(=C)C(C)=N | CC(=N)C1=C(N)CC1 | 1.75 ± 0.02 | 0.16 ± 0.02
C#CCC(=C)C(=C)O | C#CCC1=C(O)CC1 | 1.92 ± 0.01 | 0.21 ± 0.01
C=C1C=CCN/C1=C\C | CC1CC2=C1NCC=C2 | 1.94 ± 0.03 | 0.59 ± 0.03
C=C(N)/C(F)=C\CC | CCC1CC(N)=C1F | 1.95 ± 0.02 | 0.28 ± 0.02
C=NC(=S)C#CCC=O | C=NC1=C=C(CC=O)S1 | 2.38 ± 0.03 | 2.35 ± 0.03
CC(=C/S)/N=C(/C)O | CC1=N[C@](C)(O)[C@H]1S | 2.38 ± 0.02 | 0.61 ± 0.02